Easiest reactions found, calculated (gas phase, no zero-point energy; relative to separate molecules; products apart, ions in contact; closed-shell steps only)

Reactant: C#CCC1C[S+]1C(C)=O
Product: C#CCC1COC(C)=[S+]1
Barrier: 29.8 ± 0.6 kcal/mol
Reaction energy: -18.8 ± 0.6 kcal/mol

Reactant: C#CCC1C[S+]1C(C)=O
Product: C=C=C.CC(=O)[S+]1C=C1
Barrier: 67.3 ± 0.7 kcal/mol
Reaction energy: +47.4 ± 0.6 kcal/mol


Reactant: C[C@H]1CN[Si@H](C)O1
Product: C=CCN[SiH](C)O
Barrier: 65.4 ± 0.5 kcal/mol
Reaction energy: +6.5 ± 0.5 kcal/mol

Reactant: C[C@H]1CN[Si@H](C)O1
Product: [CH2-][Si@H]1NC[C@H](C)[OH+]1
Barrier: 73.2 ± 0.5 kcal/mol
Reaction energy: +67.2 ± 0.5 kcal/mol

Reactant: C[C@H]1CN[Si@H](C)O1
Product: C[Si@@H]1O[C@@]1(C)CN
Barrier: 83.0 ± 0.5 kcal/mol
Reaction energy: +48.7 ± 0.5 kcal/mol

Reactant: C[C@H]1CN[Si@H](C)O1
Product: C[SiH2]NCC(C)=O
Barrier: 84.1 ± 0.5 kcal/mol
Reaction energy: +34.0 ± 0.5 kcal/mol

Reactant: C[C@H]1CN[Si@H](C)O1
Product: CCCN[Si](C)=O
Barrier: 86.7 ± 0.5 kcal/mol
Reaction energy: +6.0 ± 0.5 kcal/mol

Reactant: C[C@H]1CN[Si@H](C)O1
Product: C.CC1CN=[SiH]O1
Barrier: 88.5 ± 0.5 kcal/mol
Reaction energy: +57.9 ± 0.5 kcal/mol


Reactant: C/N=C(\Cl)ON.C=C(CO)NN
Product: C=N[C@](Cl)(ON)[C@](C)(CO)NN
Barrier: 36.5 ± 0.8 kcal/mol
Reaction energy: -13.0 ± 0.8 kcal/mol


Reactant: C=C[C@](F)(CC)[C@@H](C)PF
Product: CCC1(F)[C@@H](C)P(F)[C@@H]1C
Barrier: 38.9 ± 0.7 kcal/mol
Reaction energy: -13.6 ± 0.7 kcal/mol

Reactant: C=C[C@](F)(CC)[C@@H](C)PF
Product: C/C=C(\F)CC.C=CPF
Barrier: 58.6 ± 0.7 kcal/mol
Reaction energy: +22.5 ± 0.7 kcal/mol

Reactant: C=C[C@](F)(CC)[C@@H](C)PF
Product: C/C=C(/F)CC.C=CPF
Barrier: 60.3 ± 0.7 kcal/mol
Reaction energy: +23.9 ± 0.7 kcal/mol

Reactant: C=C[C@](F)(CC)[C@@H](C)PF
Product: C/C=C(\F)C(C)PF.C=C
Barrier: 62.3 ± 0.7 kcal/mol
Reaction energy: +24.3 ± 0.7 kcal/mol

Reactant: C=C[C@](F)(CC)[C@@H](C)PF
Product: C=C/C(=C/C)C(C)PF.F
Barrier: 65.2 ± 0.7 kcal/mol
Reaction energy: +12.2 ± 0.7 kcal/mol

Reactant: C=C[C@](F)(CC)[C@@H](C)PF
Product: C=C=C(CC)C(C)PF.F
Barrier: 70.3 ± 0.7 kcal/mol
Reaction energy: +24.0 ± 0.7 kcal/mol

Reactant: C=C[C@](F)(CC)[C@@H](C)PF
Product: CC[C@@]1(F)CCP(F)[C@@H]1C
Barrier: 77.2 ± 0.7 kcal/mol
Reaction energy: -29.3 ± 0.7 kcal/mol


Reactant: CC=C=C(/C=C\O)NN
Product: C/C=C/C(=C\C=O)NN
Barrier: 11.0 ± 0.6 kcal/mol
Reaction energy: -24.5 ± 0.6 kcal/mol

Reactant: CC=C=C(/C=C\O)NN
Product: C\C=C/C(/C=C\O)=N/N
Barrier: 44.2 ± 0.6 kcal/mol
Reaction energy: -20.4 ± 0.6 kcal/mol

Reactant: CC=C=C(/C=C\O)NN
Product: CCC1=C(NN)C1C=O
Barrier: 47.8 ± 0.6 kcal/mol
Reaction energy: +9.6 ± 0.6 kcal/mol

Reactant: CC=C=C(/C=C\O)NN
Product: C=CC1=C(NN)C1CO
Barrier: 68.1 ± 0.6 kcal/mol
Reaction energy: +22.1 ± 0.6 kcal/mol

Reactant: CC=C=C(/C=C\O)NN
Product: C#C/C(=C\C(C)O)NN
Barrier: 88.3 ± 0.6 kcal/mol
Reaction energy: +8.3 ± 0.6 kcal/mol


Reactant: C=C=C=C(N)N.CN1C(F)N1C
Product: CC#CC(N)(N)CN1C(F)N1C
Barrier: 59.6 ± 2.2 kcal/mol
Reaction energy: -25.1 ± 0.8 kcal/mol

Reactant: C=C=C=C(N)N.CN1C(F)N1C
Product: CN1N(C)C1(F)CC#CC(N)N
Barrier: 72.8 ± 0.8 kcal/mol
Reaction energy: -23.8 ± 0.8 kcal/mol